Lowest calculated barriers found (gas phase, electronic energies; products apart)

Reactions of COC/C=C/C1CC1
* C=CCC1CC1.C=O, Ea = 2.13 ± 0.02 eV, energy change +0.43 ± 0.01 eV  (loss of formaldehyde)
* C/C=C/C=C/COC, Ea = 2.63 ± 0.09 eV, energy change -0.53 ± 0.01 eV
* C=CC/C=C/COC, Ea = 2.67 ± 0.09 eV, energy change -0.22 ± 0.01 eV
* C=C(C)/C=C/COC, Ea = 3.07 ± 0.09 eV, energy change -0.55 ± 0.01 eV
* C=CC=C1CC1.CO, Ea = 3.93 ± 0.01 eV, energy change +0.95 ± 0.01 eV  (loss of methanol)

* * *

Reactions of BO[C@@H]1OCO[C@H]1C
* BOCOC(C)C=O, Ea = 1.32 ± 0.02 eV, energy change +0.32 ± 0.02 eV
* B=O.CC1COCO1, Ea = 2.87 ± 0.02 eV, energy change +0.02 ± 0.02 eV
* BOC(C=C)OCO, Ea = 2.97 ± 0.02 eV, energy change +0.63 ± 0.02 eV
* BO/C=C(\C)OCO, Ea = 3.63 ± 0.02 eV, energy change +0.65 ± 0.02 eV